Isomers, calculated energies in kJ/mol (electronic energies, gas phase; best shapes found; from a machine-learned potential)

| isomer | energy |
|---|---|
| CC(=O)CCC(=O)CF | 0 |
| CC1=CCC(O)(CF)O1 | 25 ± 3 |
| CC1(O)CC=C(CF)O1 | 32 ± 3 |
| CC1(O)CC/C(=C\F)O1 | 37 ± 3 |
| CC(=O)CC/C(O)=C\F | 47 ± 3 |
| C=C(O)CCC(=O)CF | 50 ± 3 |

---

| isomer | energy |
|---|---|
| CC=C1C(=O)CCC1=O | 0 |
| CC1=CC(=O)CC1C=O | 10 ± 2 |
| CC#CC1CCC(=O)O1 | 86 ± 2 |
| CC#CC(=O)CCC=O | 155 ± 2 |
| CC#CC1=CCC(O)O1 | 169 ± 2 |
| CC#CC1(O)CC=CO1 | 188 ± 2 |
| CC#C/C(O)=C\CC=O | 196 ± 2 |
| C=C=C=C(O)CCC=O | 236 ± 2 |
| CC1=C=C2CCC(O1)O2 | 323 ± 2 |

---

| isomer | energy |
|---|---|
| CC1=C(F)OCC(=O)O1 | 0 |
| CC(=O)C(F)OC=C=O | 102 ± 3 |
| CC1=C(F)OC=C(O)O1 | 103 ± 3 |
| C=C=C(F)OCC(=O)O | 103 ± 3 |

---

| isomer | energy |
|---|---|
| CC(=O)C(=O)CCC(=O)B(O)O | 0 |
| O=CCC(=O)CCC(=O)B(O)O | 16 ± 4 |
| O=C(CCC(=O)C1CO1)B(O)O | 108 ± 4 |
| OB(O)C1=CC[C@@](O)([C@H]2CO2)O1 | 114 ± 4 |
| OB(O)[C@@]1(O)CC=C([C@@H]2CO2)O1 | 133 ± 4 |
| OB(O)C1(O)CC/C(=C2/CO2)O1 | 185 ± 4 |
| O=C(CC/C(O)=C1/CO1)B(O)O | 199 ± 4 |

---

| isomer | energy |
|---|---|
| CCO[Si](O)(CC)CCl | 0 |
| CCO[Si](C)(Cl)CCO | 4 ± 3 |
| CCO[Si](Cl)(CC)CO | 37 ± 3 |
| CCOC[Si](C)(O)CCl | 151 ± 3 |
| CCO[Si](C)(CO)CCl | 172 ± 3 |

---

| isomer | energy |
|---|---|
| Sc1cccc(CCl)c1 | 0 |
| S=C1C=CC=C(CCl)C1 | 93 ± 3 |
| S=C1C=C(CCl)C=CC1 | 95 ± 3 |
| C=C1C=CC(Cl)C(S)=C1 | 99 ± 3 |
| SC1=C/C(=C\Cl)C=CC1 | 99 ± 3 |
| SC1=C/C(=C/Cl)C=CC1 | 101 ± 3 |
| SC1=C=C(CCl)C=CC1 | 297 ± 3 |